Partners for CSC(=O)CN: lowest computed barriers found (gas phase, electronic energies; reactants and products apart; closed-shell steps only; from a machine-learned potential, ±0.6 kcal/mol)

cyclopentadiene: CS[C@]1(CN)O[C@H]2C=C[C@@H]1C2, barrier 29.2 kcal/mol, ΔE 0.9 kcal/mol
methyl vinyl ether: COC(C)O/C(=C\N)SC, barrier 37.1 kcal/mol, ΔE -5.7 kcal/mol
hydroxylamine: CSC(O)(CN)NO, barrier 31.7 kcal/mol, ΔE -7.2 kcal/mol
nitrone: CSC1(CN)OCN(C)O1, barrier 15.8 kcal/mol, ΔE -8.0 kcal/mol
hydrogen sulfide: CS.NCC(=O)S, barrier 41.1 kcal/mol, ΔE 4.9 kcal/mol
hydrogen chloride: CSC(O)(Cl)CN, barrier 21.1 kcal/mol, ΔE 0.4 kcal/mol
phenol: CS[C@](O)(CN)[C@H]1C=CC=CC1=O, barrier 33.3 kcal/mol, ΔE 15.1 kcal/mol
hydrazine: CN.CSC(=O)NN, barrier 73.1 kcal/mol, ΔE -9.0 kcal/mol
vinyl alcohol: CSC(O)(CN)CC=O, barrier 20.1 kcal/mol, ΔE -14.9 kcal/mol
boron trifluoride: CSC(F)(CN)OB(F)F, barrier 22.9 kcal/mol, ΔE 8.1 kcal/mol
hydrogen cyanide: CS/C(=C\N)OC=N, barrier 43.7 kcal/mol, ΔE 6.7 kcal/mol